Isomers by computed energy, kJ/mol (gas phase, electronic energies; best shapes found; machine-learned potential, ±3 kJ/mol)

isomer,energy
C=C=C(O)/C=C\N=C(\F)CC,0
[C-]#[N+]C(F)(CC)CC(O)=C=C,47
C=C=C(O)[C@@H]1C=N[C@@]1(F)CC,63
C=N[C@@](F)(CC)[C@@H]1C(=C)C1=O,81

---

isomer,energy
C#CC(=O)C1(C)C=COCC1,0
C#C/C(=C\CO)C(C)(O)C#C,170
C=C1OC1(C)C1=C=COCC1,211
C#CC(C)(O)C1=C=COCC1,219